Calculated reactions, lowest barriers found (electronic energies, gas phase; from a machine-learned potential, ±0.3 kcal/mol)

# OCC1=C2CCC2O1

| product | barrier (kcal/mol) | reaction energy (kcal/mol) | kind |
|---|---|---|---|
| O=C(CO)C1=CCC1 | 16.7 | -49.8 | ring opening |